Isomers, calculated energies in eV (gas phase, no zero-point energy; best shapes found; from a machine-learned potential, ±0.018 eV)

isomer,energy
C=C(C)N(C)C(C)=O,0.00
C=C(C)N(C)C(=C)O,0.98
C=C([O-])[N+](C)=C(C)C,1.43

---

isomer,energy
C/C=C(/C)N[SiH3],0.00
C=C(CC)N[SiH3],0.03
CC/C(C)=N\[SiH3],0.07
CCC(=N)C[SiH3],0.42
[CH-]=C(CC)[NH2+][SiH3],3.36